Isomers by computed energy, kcal/mol (electronic energies, gas phase; best shapes found; machine-learned potential, ±0.6 kcal/mol)

CP(C)/C=C/CCC=S  0.0
C=CSC(C=C)P(C)C  3.8
C=C[C-](/[S+]=C\C)P(C)C  27.1

F[C@@H]1C[C@H]2C=NN[C@@H](C1)C2  0.0
F[C@H]1CCC[C@@H]2C=NN[C@@H]12  4.1
[N-]=[N+]=C[C@H]1CCC[C@H](F)C1  14.4

N#CCC1=CCCCS1  0.0
N#CC/C=C/CCC=S  22.5
N#CC/C=C\CCC=S  24.5
C=CSC(C=C)CC#N  25.7
C=C=NC/C=C\SC=C  55.9

C=CC(C)C(C)(C)NC(C)=S  0.0
C=CC(C)C(C)(C)/N=C(\C)S  13.7
C/C=C/CC(C)([S-])[NH+]=C(C)C  30.6